Hydrogen shift, calculated reaction energy and barrier (gas phase, electronic energies; closed-shell steps only; from a machine-learned potential, ±2 kJ/mol)

reaction energy, barrier in kJ/mol
CB1CNNCC1C>>C[B-]1=CN[NH2+]CC1C  147  195
OC1=CCNCN1>>OC1=CC[NH2+]C[N-]1  129  235
O[SiH2]Cc1cccs1>>[O-][SiH2]CC1=[S+]CC=C1  199  247
C=C1[SiH2][C@H]2O[C@@]12CC>>C=C1[SiH-][C@H]2[OH+][C@@]12CC  222  252
CO[C@H]1C(F)=NN[C@H]1F>>COC1=C(F)[N-][NH2+]C1F  161  259
S=C1COCC1CBr>>[S-]C1=C(CBr)C[OH+]C1  196  261
C[C@H]1CN2C1=CCO[C@H]2P>>CC1C[NH+]2C1=C[CH-]OC2P  193  283
N=C1C=NNCN1>>[NH-]C1=CN=NC[NH2+]1  164  284
C[C@]12CN[C@H](CO1)N2>>C[C@]12C[NH2+][C@H]([CH-]O1)N2  286  303
CCC1(C)CNCCO1>>CCC1(C)C[NH2+]C[CH-]O1  300  319
Nc1ccc(C[SiH2]Cl)cc1>>N=C1C=CC(C[SiH2]Cl)=CC1  116  341
N=C1C/C(=C/[SiH3])N1>>[NH-]C1=C/C(=C/[SiH3])[NH2+]1  139  361